Addition, calculated barrier and reaction energy (gas phase, electronic energies; relative to the pair in contact; closed-shell steps only; from a machine-learned potential, ±2 kJ/mol)

(barrier, reaction energy; kJ/mol)
FC(F)(F)/C=N/[C-]=S.O>>O/C([S-])=N\CC(F)(F)F  79  -96
CC(=O)C=O.CS[O-]>>[CH2-]SOC(C)(O)C=O  90  +37
CC(=O)C=O.CS[O-]>>C=C([O-])C(O)S(C)=O  92  -5
N.N#C[CH-]F>>[NH-]/C(N)=C/F  229  +17
N.N#C[CH-]F>>NN/[C-]=C/F  296  +210